Calculated reaction path (gas phase, no zero-point energy; ±2 kJ/mol)

C=C1CC(BN)O1 → C[C@@]12C[C@@H](BN1)O2

15
reactant, positions in Å
C -1.658 1.826 -0.781
C -0.594 1.136 -0.394
C 0.277 1.037 0.829
C 1.043 -0.024 -0.001
B 1.029 -1.500 0.544
N 0.162 -2.403 -0.040
O 0.095 0.185 -1.116
H -2.100 2.542 -0.106
H -2.087 1.684 -1.761
H 0.837 1.935 1.072
H -0.225 0.663 1.719
H 2.032 0.319 -0.309
H 1.722 -1.823 1.460
H -0.424 -2.125 -0.810
H 0.063 -3.358 0.248

15
transition state, 260 kJ/mol above the reactant
C -1.682 0.721 -0.651
C -0.317 0.970 -0.379
C 0.450 1.023 0.888
C 1.438 0.146 0.070
B 1.057 -1.438 0.203
N -0.298 -1.663 0.189
O 0.635 0.629 -1.177
H -2.392 1.197 0.013
H -1.952 0.681 -1.699
H 0.822 2.028 1.081
H -0.022 0.582 1.756
H 2.458 0.503 -0.031
H 1.956 -2.230 0.314
H -1.433 -0.408 -0.281
H -0.547 -2.644 0.263

15
product, +40 kJ/mol relative to the reactant
C -1.765 0.456 -0.535
C -0.355 0.146 -0.154
C 0.409 0.714 1.058
C 1.577 0.335 0.108
B 1.397 -1.264 0.036
N 0.010 -1.287 -0.114
O 0.661 0.711 -1.013
H -1.919 1.531 -0.546
H -1.973 0.061 -1.529
H 0.297 1.791 1.149
H 0.301 0.199 2.010
H 2.508 0.889 0.099
H 2.142 -2.183 0.097
H -2.457 0.007 0.177
H -0.660 -2.011 -0.287

Bond lengths, start to saddle to product (Å; atoms in order): N6-H14 1.01, 1.76, 2.80; C1-H14 4.14, 1.21, 1.09; C2-N6 3.64, 2.69, 1.48